Substituent effects on [R]N(S)C(=O)O (loss of carbon dioxide), calculated (gas phase, electronic energies; lowest routes found)

R = methoxycarbonyl: COC(=O)N(S)C(=O)O → COC(=O)NS.O=C=O

barrier, kcal/mol
CSN(S)C(=O)O → CSNS.O=C=O: 40.2 ± 0.5
COC(=O)N(S)C(=O)O → COC(=O)NS.O=C=O: 40.3 ± 0.6
Cc1ccc(N(S)C(=O)O)cc1 → Cc1ccc(NS)cc1.O=C=O: 40.3 ± 0.8
O=C(O)N(S)c1ccc(F)cc1 → Fc1ccc(NS)cc1.O=C=O: 40.9 ± 0.8
O=C(O)NS → NS.O=C=O: 44.5 ± 0.3
C#CN(S)C(=O)O → C#CNS.O=C=O: 45.1 ± 0.5
O=C(O)N(S)CF → FCNS.O=C=O: 45.7 ± 0.5